Computed reactant, transition state and product (gas phase, no zero-point energy; ±0.7 kcal/mol)

C=N/C(C)=C(/C)C(C)NC → CN[C@H](C)[C@]1(C)CN=C1C (ring closure (ring of 4))

26
reactant, positions in Å
C -1.0 -2.2 -0.6
N -1.0 -1.7 0.6
C 0.1 -0.9 1.0
C 0.6 -1.4 2.3
C 0.6 0.2 0.4
C 1.7 0.9 1.0
C 0.1 0.9 -0.9
C 1.0 0.6 -2.1
N -1.3 0.6 -1.3
C -2.3 1.0 -0.3
H -0.1 -2.1 -1.3
H -1.9 -2.7 -1.0
H 1.5 -2.1 2.2
H -0.1 -2.1 2.8
H 0.9 -0.6 3.0
H 1.4 1.7 1.7
H 2.3 1.4 0.3
H 2.4 0.3 1.6
H 0.2 1.9 -0.6
H 2.0 0.8 -1.8
H 0.9 -0.4 -2.4
H 0.7 1.3 -2.9
H -1.5 1.0 -2.1
H -3.3 1.0 -0.7
H -2.1 2.1 0.0
H -2.3 0.4 0.6

26
transition state, 35.6 kcal/mol above the reactant
C -0.1 -2.1 -0.7
N -0.7 -1.9 0.5
C 0.0 -1.0 1.1
C 0.1 -0.9 2.5
C 0.7 -0.2 0.1
C 2.0 0.4 0.5
C -0.0 0.7 -0.9
C 0.6 0.7 -2.3
N -1.5 0.5 -1.0
C -2.3 1.0 0.1
H 1.0 -2.4 -0.7
H -0.6 -2.3 -1.6
H 1.0 -1.3 2.9
H -0.7 -1.4 3.0
H 0.1 0.2 2.9
H 1.9 1.2 1.3
H 2.6 0.9 -0.3
H 2.7 -0.3 1.0
H 0.1 1.7 -0.5
H 1.7 0.8 -2.2
H 0.3 -0.3 -2.8
H 0.2 1.5 -2.9
H -1.8 0.9 -1.9
H -3.3 1.0 -0.2
H -2.0 2.0 0.4
H -2.1 0.3 1.0

26
product, -3.9 kcal/mol relative to the reactant
C 0.2 -1.9 -0.6
N -0.4 -2.2 0.7
C -0.1 -1.0 1.2
C -0.2 -0.5 2.6
C 0.6 -0.5 -0.1
C 2.1 -0.3 0.1
C -0.0 0.8 -0.7
C 0.7 1.0 -2.1
N -1.4 0.6 -1.0
C -2.3 0.9 0.1
H 1.0 -2.5 -0.8
H -0.5 -1.8 -1.4
H 0.8 -0.4 3.0
H -0.9 -1.2 3.1
H -0.6 0.5 2.6
H 2.3 0.7 0.6
H 2.7 -0.3 -0.8
H 2.5 -1.1 0.8
H 0.2 1.6 -0.1
H 1.7 1.3 -2.0
H 0.6 0.1 -2.7
H 0.2 1.8 -2.6
H -1.7 1.1 -1.8
H -3.3 1.0 -0.2
H -2.0 1.9 0.6
H -2.3 0.2 0.9

Bond lengths, start to saddle to product (Å; atoms in order): C1–C5 2.99, 2.18, 1.55